Addition, calculated barrier and reaction energy (electronic energies, gas phase; relative to separate molecules; ±4 kJ/mol)

barrier, reaction energy in kJ/mol
- B1N=C=CNO1.NC=C=C=NN → N=CC(=C=NN)C1=CNOBN1: -25, -347
- C=C(S)CC.OCC(=S)C=S → CCC(=S)CC(S)(C=S)CO: 40, -88
- C#CNC(=C)N.N=C1CCC1N → C=C(N)N=C=C[C@@]1(N)CC[C@@H]1N: 70, -143
- CCNCCBr.CN=C=C(O)S → CCN(CCBr)C(O)(S)[C]NC: 99, -17
- C=C([SiH3])C#N.O=C1CC=CP1 → N#C[C@@H]([SiH3])C[C@H]1C=CC(=O)P1: 123, -111
- NC(N)=C=O.O=C=CC1NO1 → N=C(N)C(=O)[C@@H](C=O)[C@H]1NO1: 144, -206
- CO/N=C\CBr.N=C1N=CCP1 → CON(/C=C/Br)C1CPC(=N)N1: 145, -48
- CO/C(Br)=C\N.NC(=S)CCS → COC(Br)(CN)SCCC(N)=S: 158, -89
- CC(N)=C=C=S.CC1=C(C)N2PCN12 → CC1=C(C)N2N1CP2C(=C=S)C(C)N: 163, -118
- C=CN(C)OC.CSC1=CNC1 → CON(C)[C@@H](C)[C@H]1NC=C1SC: 167, -113